Computed reactions, easiest found (gas phase, no zero-point energy; products in contact; machine-learned potential, ±1.8 kJ/mol)

Reactions of CCC/C=N\[OH2+]
1. CCCC#[NH+].O; barrier 29 kJ/mol, reaction energy -223 kJ/mol  (loss of water)
2. CCC/C=[NH+]\O; barrier 140 kJ/mol, reaction energy -106 kJ/mol  ([1,2] hydrogen shift)